Lowest calculated barriers found (gas phase, no zero-point energy; products apart; from a machine-learned potential, ±2 kJ/mol)

Start: C/C(CBr)=N/C(N)N(C)N
- CC(=C/Br)/N=C/N.CNN: ΔE +63 kJ/mol   Ea = 150 kJ/mol
- C/C(CBr)=N/C=N.CNN: ΔE +78 kJ/mol   Ea = 234 kJ/mol
- C=C(CBr)NC(N)N(C)N: ΔE +13 kJ/mol   Ea = 292 kJ/mol  ([1,3] hydrogen shift)
- C=NC(N)/N=C(/C)CBr.N: ΔE -29 kJ/mol   Ea = 297 kJ/mol  (loss of ammonia)
Start: C=CC(C)(CC)CN
- C/C=C(/C)CC.C=N: ΔE +81 kJ/mol   Ea = 228 kJ/mol
- C/C=C(/C)CN.C=C: ΔE +100 kJ/mol   Ea = 246 kJ/mol  (loss of ethylene)
- CC[C@@]1(C)CN[C@@H]1C: ΔE +23 kJ/mol   Ea = 302 kJ/mol
- C[C@@H]1CC[C@@]1(C)CN: ΔE +4 kJ/mol   Ea = 416 kJ/mol
- C=CC(C)CC.C=N: ΔE +91 kJ/mol   Ea = 419 kJ/mol
- CC1(CN)CCCC1: ΔE -67 kJ/mol   Ea = 434 kJ/mol